Computed activation energies (gas phase, electronic energies; closed-shell steps only; from a machine-learned potential)

# [N-]=[N+]=C/C=C\CN
→ NCC1C=CN=N1: activation energy 1.26 ± 0.02 eV  (ring closure (ring of 5))


# C=C/C=C/CP(C)C
→ C=CC1CCP(C)C1: activation energy 4.08 ± 0.02 eV


# O=C/C=C/CC(F)F
→ F.O=C/C=C/C=C\F: activation energy 2.96 ± 0.02 eV  (loss of hydrogen fluoride)
→ F.O=C/C=C/C=C/F: activation energy 2.99 ± 0.02 eV  (loss of hydrogen fluoride)
→ O/C=C\C=C\C(F)F: activation energy 3.04 ± 0.02 eV  ([1,5] hydrogen shift)
→ OC=C=CCC(F)F: activation energy 3.16 ± 0.02 eV  ([1,3] hydrogen shift)
→ O/C=C\C1CC1(F)F: activation energy 3.20 ± 0.03 eV
→ FC(F)C[C@@H]1[C@@H]2O[C@H]12: activation energy 3.36 ± 0.02 eV
→ O/C=C/C=C\C(F)F: activation energy 3.96 ± 0.02 eV  ([1,5] hydrogen shift)


# CS(=O)(=O)C/C=C\C1CCC1
→ C=CC=C1CCC1.CS(=O)O: activation energy 2.94 ± 0.04 eV
→ CS(=O)(=O)[C@H]1C[C@@H]1C1CCC1: activation energy 3.34 ± 0.03 eV
→ C[SH]1(=O)CC=CC2(CCC2)O1: activation energy 5.05 ± 0.03 eV


# CC/C=C/N[N+](=O)[O-]
→ CCC(C=N)ON=O: activation energy 1.55 ± 0.02 eV  ([2,3] sigmatropic shift)
→ CC/C=C/N=[N+](\[O-])O: activation energy 1.55 ± 0.02 eV  ([1,3] hydrogen shift)
→ CCC=C=N.O=NO: activation energy 2.74 ± 0.02 eV
→ CC/C=C/O[N+](=N)[O-]: activation energy 2.87 ± 0.02 eV  ([1,3] shift of a group)
→ C/C=C\C=N.O=NO: activation energy 2.90 ± 0.03 eV
→ CCC/C=N/[N+](=O)[O-]: activation energy 2.94 ± 0.03 eV  ([1,3] hydrogen shift)
→ C#CCC.N=[N+]([O-])O: activation energy 3.01 ± 0.03 eV


# C#CCC/C=C/C(=C)C
→ C=C=CC(C=C)C(=C)C: activation energy 1.68 ± 0.02 eV  ([3,3] sigmatropic shift)
→ C=C(C)C1C=C=CCC1: activation energy 2.87 ± 0.02 eV
→ C=C=C.C=C=CC(=C)C: activation energy 3.12 ± 0.02 eV
→ C=C(C)C1C=CCC=C1: activation energy 4.02 ± 0.09 eV